Calculated reactions, lowest barriers found (electronic energies, gas phase; reactants and products apart; closed-shell steps only; machine-learned potential, ±2 kJ/mol)

reactant: O=C1[BH2-][SH+]C1.S=C1CCC1
product: [BH2-]1[SH+]CC1OSC1=CCC1
barrier: 200 kJ/mol
reaction energy: 47 kJ/mol

* * *

reactant: C/C(F)=C(/C)CCl
product: C=C(C)C(=C)F.Cl
barrier: 182 kJ/mol
reaction energy: 70 kJ/mol

reactant: C/C(F)=C(/C)CCl
product: C=C(C)C(C)(F)Cl
barrier: 196 kJ/mol
reaction energy: -3 kJ/mol

reactant: C/C(F)=C(/C)CCl
product: C=C=C(C)CCl.F
barrier: 304 kJ/mol
reaction energy: 116 kJ/mol

reactant: C/C(F)=C(/C)CCl
product: C/C(=C\Cl)C(C)F
barrier: 314 kJ/mol
reaction energy: 5 kJ/mol

reactant: C/C(F)=C(/C)CCl
product: C[C@H]1[C@@H](Cl)[C@]1(C)F
barrier: 336 kJ/mol
reaction energy: 47 kJ/mol

reactant: C/C(F)=C(/C)CCl
product: C=C(F)C(=C)CCl.[H][H]
barrier: 378 kJ/mol
reaction energy: 157 kJ/mol

* * *

reactant: CCCC(C)(ON)C(=O)OC
product: C=C(CCC)C(=O)OC.NO
barrier: 265 kJ/mol
reaction energy: 72 kJ/mol

reactant: CCCC(C)(ON)C(=O)OC
product: C=O.CCCC(C)([C]O)ON
barrier: 444 kJ/mol
reaction energy: 356 kJ/mol